Loss of hydrogen, calculated barrier and reaction energy (gas phase, electronic energies; products apart; closed-shell steps only)

barrier, reaction energy in kcal/mol
- C/C(=C/[SiH3])C(=N)O → CC1=C[SiH2]OC1=N.[H][H]: 42.9 ± 0.5, -12.5 ± 0.5
- C[SiH2]/C=C(/C)N → C/[SiH]=C/C(C)=N.[H][H]: 57.6 ± 0.4, 50.0 ± 0.4
- NCPO → NCP=O.[H][H]: 69.5 ± 0.3, 27.9 ± 0.3
- CC(O)NC(C)(C)N → CC(=O)NC(C)(C)N.[H][H]: 75.8 ± 0.6, 8.2 ± 0.6
- C[C@@H]1[C@@H](S)CN[Si@@H]1C → C[C@@H]1C(=S)CN[Si@@H]1C.[H][H]: 79.6 ± 0.6, 31.8 ± 0.6
- CNC(C)(C)C(N)O → CNC(C)(C)C(N)=O.[H][H]: 79.6 ± 0.6, 8.1 ± 0.6